Calculated relative energies of isomers, kcal/mol (gas phase, electronic energies; best shapes found; ±0.8 kcal/mol)

isomer,energy
NC(=O)C1=CC1N,0.0
NC([O-])=C=CC=[NH2+],8.8
N=C(O)C1=CC1N,11.4

isomer,energy
NCC(=O)/C(Br)=C1/CSCN1,0.0
NC/C(O)=C(\Br)C1=NCSC1,3.3
C=C(NC=S)C(Br)C(=O)CN,11.8
C=N/C(CS)=C(/Br)C(=O)CN,28.0